Lowest calculated barriers found (gas phase, no zero-point energy; products apart; ±0.7 kcal/mol)

Start: CC(=O)[C@@]1(C)O[C@H]2C[C@@H]1CN2

| product | barrier (kcal/mol) | reaction energy (kcal/mol) | kind |
|---|---|---|---|
| CC(=O)[C@@](C)(O)[C@@H]1CC=NC1 | 51.8 | -2.0 |  |
| C=C(C(C)=O)[C@H]1CN[C@@H](O)C1 | 66.2 | 2.9 |  |
| C=C(O)[C@@]1(C)O[C@H]2C[C@@H]1CN2 | 72.9 | 11.7 | [1,3] hydrogen shift |
| CC(=O)[C@@]1(C)O[C@H]2[CH-][C@@H]1C[NH2+]2 | 75.5 | 63.9 | hydrogen shift |
| C=C1O[C@H]2C[C@@H]1CN2.CC=O | 85.5 | 27.5 | loss of acetaldehyde |

* * *

Start: CC(O)C(=N)O

| product | barrier (kcal/mol) | reaction energy (kcal/mol) | kind |
|---|---|---|---|
| CC(O)C(N)=O | 35.4 | -12.4 | [1,3] hydrogen shift |
| CC=O.O.[C-]#[NH+] | 66.7 | 44.2 |  |
| C=CC(=N)O.O | 74.6 | 13.8 | loss of water |
| CC(=O)C(=N)O.[H][H] | 91.2 | 21.3 | loss of hydrogen |

* * *

Start: CC(C)=C(C=O)C(Cl)CBr

| product | barrier (kcal/mol) | reaction energy (kcal/mol) | kind |
|---|---|---|---|
| C=C(C)/C(=C\O)C(Cl)CBr | 33.3 | 9.8 | [1,5] hydrogen shift |
| C=C(C)/C(C=O)=C\CBr.Cl | 48.9 | 16.4 | loss of hydrogen chloride |